[4+2] cycloaddition, calculated (gas phase, electronic energies; relative to separate molecules; machine-learned potential)

(reaction energy, barrier; kcal/mol)
- C=CC(=O)CBr.CC(=N)N=S → C=CC1(CBr)NC(C)=NSO1: -37.6 ± 2.1, 1.5 ± 2.1
- C=C(O)C(=C)Br.O=NC(=O)CS → O=NC1(CS)CC(Br)=C(O)CO1: -30.8 ± 2.2, 23.2 ± 2.2
- C=C(F)C=O.C=C1C=NC1C → C[C@H]1N=C[C@]12CCC(F)=CO2: -29.4 ± 0.8, 24.6 ± 0.8
- C#CCOO.C=C/C=C/OC → COC1C=CCC=C1COO: -56.9 ± 0.4, 24.9 ± 0.5
- CC1=C(Br)PC1.CSC(=S)C#N → CSC1=C=N[C@]2(C)CP[C@]2(Br)S1: 8.1 ± 0.9, 26.1 ± 0.8
- C#C[S+]1[BH2-]C1P.S=C=C=C=CS → PC1[BH2-][S+]1C1=CC(=S)C#CC1S: -34.2 ± 0.9, 27.9 ± 0.8
- C=C(F)C=O.C=C1C=NC1C → C[C@H]1N=C[C@]12COC=C(F)C2: -27.0 ± 0.8, 30.0 ± 0.8
- C=CC(=C)OC.C=CCCOO → COC1=CCC(CCOO)CC1: -42.8 ± 0.5, 30.7 ± 0.5
- CC#CCOO.c1ccncc1 → CC1=C(COO)[C@H]2C=C[C@@H]1N=C2: -14.7 ± 0.8, 32.9 ± 0.9
- C=C(O)C(=O)S.C=CC(N)(Br)Br → NC(Br)(Br)C1COC(S)=C(O)C1: -18.3 ± 0.8, 33.8 ± 0.8
- C=CC(=O)CBr.CC(=N)N=S → CC1(N=S)CC=C(CBr)ON1: 10.0 ± 2.2, 40.5 ± 2.1
- C=C(F)C=O.C=C1C=NC1C → C[C@H]1C2=CN1C[C@](F)(C=O)C2: 23.6 ± 0.8, 41.0 ± 0.8